[1,3] hydrogen shift, calculated reaction energy (gas phase, no zero-point energy; closed-shell steps only; machine-learned potential, ±3 kJ/mol)

(reaction energy; kJ/mol)
- C=C(O)C(N)(F)C(C)=S → C=C(O)C(N)(F)C(=C)S: +22
- C=C1NCNC1[SiH3] → CC1=NCNC1[SiH3]: -39
- CC1(C(C=O)CN)CC1 → CC1(/C(=C/O)CN)CC1: +10
- CCCCC1=C(C#N)N1 → CCCCC1N=C1C#N: -104